Easiest reactions found, calculated (gas phase, no zero-point energy; reactants and products apart; ±0.6 kcal/mol)

From C=CCCC(C)OC(=O)CC(=C)C

| product | barrier (kcal/mol) | reaction energy (kcal/mol) | kind |
|---|---|---|---|
| C=C(C)CC(=O)O.C=CCCC=C | 51.2 | 18.9 |  |

---

From C#CC(=S)CO.C=C=C

| product | barrier (kcal/mol) | reaction energy (kcal/mol) | kind |
|---|---|---|---|
| C=C1C=C=C(CO)SC1 | 22.2 | -35.1 | [4+2] cycloaddition |
| C=C1CC=C=C(CO)S1 | 22.9 | -34.9 | [4+2] cycloaddition |

---

From C=CN1C[C@@H](C)[C@@]1(N)O

| product | barrier (kcal/mol) | reaction energy (kcal/mol) | kind |
|---|---|---|---|
| C/C=N/CC(C)C(N)=O | 24.5 | -30.4 |  |
| C/C=N\CC(C)C(N)=O | 25.2 | -27.3 |  |
| C/C=N/CC(C)C(=N)O | 35.7 | -17.4 |  |
| C/C=N\CC(C)C(=N)O | 37.1 | -13.4 |  |
| C=CNCC(C)C(=N)O | 44.0 | -11.7 |  |
| C=CN1CC(C)C1=N.O | 45.5 | 6.8 | loss of water |
| C=C/N=C(/N)O.C=CC | 69.0 | 5.3 | retro-[2+2] cycloaddition |

---

From C[C@@H]1C=N[C@H]1O.SCSC1=CC1

| product | barrier (kcal/mol) | reaction energy (kcal/mol) | kind |
|---|---|---|---|
| C[C@H]1[C@H](O)N[C@H]1C1(SCS)C=C1 | 32.9 | -23.8 | addition |